Isomers, calculated energies in kcal/mol (gas phase, no zero-point energy; best shapes found; machine-learned potential, ±0.7 kcal/mol)

| isomer | energy |
|---|---|
| C/C=C/N(C)CC(=O)SC | 0.0 |
| CSC(=O)C[C@@H]1[C@@H](C)N1C | 6.9 |
| C=C(OC(C)/C=N/C)SC | 17.4 |

| isomer | energy |
|---|---|
| CS/C(C=O)=C/N | 0.0 |
| CS/C(C=N)=C/O | 6.4 |
| CSC(C=N)C=O | 12.9 |
| CO/C=C1\SC1N | 34.9 |
| CS[C]C(N)C=O | 59.3 |

| isomer | energy |
|---|---|
| ClC1=CC=CCOC1 | 0.0 |
| ClC1=CCC=COC1 | 1.1 |
| C=CC/C=C(/Cl)C=O | 2.1 |
| ClC1=COC[C@@H]2C[C@H]12 | 3.5 |
| O=C/C(Cl)=C\C1CC1 | 4.8 |

| isomer | energy |
|---|---|
| C#CCSCC(C)(N)C(C)=O | 0.0 |
| C[C@]1(N)CSC=C=C[C@@]1(C)O | 5.6 |
| C#CCSCC(C)(N)C(=C)O | 12.7 |
| C#CCSC[C@@]1(C)N[C@@]1(C)O | 19.5 |

| isomer | energy |
|---|---|
| CC(S)Cc1ccc(Cl)o1 | 0.0 |
| C[C@@H](S)/C=C1/C=C[C@@H](Cl)O1 | 8.4 |
| C[C@@H]1C[C@@]2(C=C[C@H](Cl)O2)S1 | 9.0 |
| C[C@@H]1C[C@@H]2OC(Cl)=C[C@H]2S1 | 13.3 |
| S[C@H]1C[C@@]2(C=C[C@@H](Cl)O2)C1 | 16.8 |
| CC(S)CC=C=CC(=O)Cl | 18.4 |
| C[C@@]1(S)C[C@@]12C=C[C@H](Cl)O2 | 23.5 |

| isomer | energy |
|---|---|
| N[C@@]12CC[C@@H](OC1)P2O | 0.0 |
| NC1=COC(PO)CC1 | 8.3 |
| N=C1CCC(PO)OC1 | 9.5 |
| NC(C=O)CC/C=P/O | 10.2 |
| N/C(=C/O)CC/C=P/O | 17.6 |
| N/C(=C/O)C/C=C\PO | 21.3 |